Substituent effects on [R]C(=C)C with phosphaethene (addition), computed (gas phase, electronic energies; relative to separate molecules; lowest routes found; from a machine-learned potential, ±0.5 kcal/mol)

R = fluoro: C=C(C)F.C=P → C=C(F)CCP

| R | barrier (kcal/mol) | reaction energy (kcal/mol) |
|---|---|---|
| formyl | 19.2 | -23.4 |
| isopropenyl | 19.9 | -22.9 |
| acetoxy | 20.9 | -22.9 |
| fluoro | 21.0 | -23.3 |
| H | 21.1 | -23.6 |